Calculated relative energies of isomers, kcal/mol (gas phase, electronic energies; best shapes found)

N=C1CSC=N1  0.0
CC(=N)N=C=S  0.2 ± 0.4
C1=NC2(CN2)S1  45.2 ± 0.4
S=C/N=C1\CN1  48.7 ± 0.4
S/C=N\C1=CN1  80.5 ± 0.4

Cc1ccoc1C=S  0.0
CC1C=COC1=C=S  32.6 ± 0.6
C[C@@H]1C(=C=S)[C@@H]1C=O  41.3 ± 0.6
C=C/C=C\OC#CS  67.3 ± 0.6

C/C(=N\C#N)OC=S  0.0
C/C([O-])=C\[S+]=N\C#N  22.2 ± 0.6
C[C@@]12O[C@@H]1SN2C#N  39.0 ± 0.6

CC1=CCSCC1  0.0
C=C1CCSCC1  0.7 ± 0.5
C=C1CCSC1C  2.7 ± 0.5
C/C=C1/CCSC1  2.9 ± 0.5
C=CC(=C)CCS  18.6 ± 0.5
SCCC1=CCC1  28.3 ± 0.5

C=C/N=C1\CC=C1O  0.0
C=C=NC(=C=O)CC  3.1 ± 0.6
C=C=NC(=C)C(=C)O  3.5 ± 0.6
C=C=NC1=C(O)CC1  7.9 ± 0.6
CC#[N+]C1=C([O-])CC1  11.8 ± 0.6
CC1=NC12CC=C2O  18.5 ± 0.6
C=C/N=C1\[C@@H]2C[C@]12O  29.3 ± 0.6

BN1SCC=C1C  0.0
BC1CSN=C1C  24.3 ± 0.5
[BH2-]=C1C[SH+]N=C1C  47.7 ± 0.5
B/C(C)=C(\C)N=S  57.9 ± 2.1